Substituent effects on [R]CS with nitrone (substitution at oxygen), computed (electronic energies, gas phase; reactants and products apart; lowest routes found; ±0.6 kcal/mol)

R = formyl: C=[N+](C)[O-].O=CCS → C=NC.O=CC[SH]=O

| R | barrier (kcal/mol) | reaction energy (kcal/mol) |
|---|---|---|
| allyl | 51 | -9 |
| methylsulfinyl | 52 | -10 |
| formyl | 52 | -6 |
| hydroxymethyl | 44 | -9 |
| difluoromethyl | 52 | -7 |
| 2-hydroxyethyl | 49 | -9 |
| H | 51 | -9 |
| fluoromethyl | 50 | -9 |
| phenyl | 50 | -10 |
| acetyl | 50 | -9 |
| carbamoyl | 44 | -11 |
| methoxy | 51 | -6 |
| carboxy | 50 | -8 |
| chloromethyl | 49 | -8 |
| carboxymethyl | 52 | -8 |